Easiest reactions found, calculated (gas phase, no zero-point energy; relative to separate molecules; products in contact; closed-shell steps only; machine-learned potential)

reactant: NN1[SiH2]C1S.SC1CC=CC1
product: NN1[SiH2][C@@H]1S[C@@H]1CC[C@H](S)C1
barrier: 46.6 ± 2.2 kcal/mol
reaction energy: -23.0 ± 0.8 kcal/mol

reactant: C#CC/C(C)=C(\[O-])O
product: C=C(C)C(=O)O.[C-]#C
barrier: 32.5 ± 0.3 kcal/mol
reaction energy: +25.2 ± 0.3 kcal/mol

reactant: C#CC/C(C)=C(\[O-])O
product: [CH-]=C1CC1(C)C(=O)O
barrier: 35.5 ± 0.3 kcal/mol
reaction energy: +21.6 ± 0.3 kcal/mol